Calculated reaction path (gas phase, electronic energies; ±2 kJ/mol)

COC1(C#N)C=CC1 → C=C/C=C(\C#N)OC (ring opening)

Reactant (Å):
C -1.6 0.9 1.1
O -1.2 0.4 -0.2
C -0.1 -0.3 -0.2
C -0.1 -1.5 0.8
N -0.2 -2.3 1.5
C 0.4 -0.7 -1.6
C 1.6 -0.1 -1.5
C 1.3 0.5 -0.1
H -2.4 1.6 0.9
H -1.8 0.2 1.8
H -0.8 1.5 1.5
H -0.1 -1.4 -2.3
H 2.4 -0.0 -2.1
H 2.0 0.2 0.7
H 1.1 1.5 -0.1

Transition state (Å), 117 kJ/mol above it:
C -2.0 0.5 1.1
O -1.4 0.5 -0.2
C -0.2 -0.2 -0.2
C 0.1 -1.0 0.9
N 0.3 -1.8 1.8
C 0.4 -0.4 -1.5
C 1.7 -0.2 -1.4
C 1.8 0.6 -0.2
H -2.9 1.1 0.9
H -2.3 -0.5 1.4
H -1.4 1.0 1.9
H -0.2 -0.7 -2.4
H 2.5 -0.6 -2.0
H 2.7 0.6 0.4
H 1.3 1.6 -0.2

Product (Å), at -39 kJ/mol:
C -2.6 0.1 0.7
O -1.7 0.2 -0.4
C -0.4 0.0 -0.2
C -0.0 -0.3 1.1
N 0.3 -0.6 2.2
C 0.5 0.1 -1.2
C 1.9 -0.1 -1.2
C 2.7 0.2 -0.1
H -3.6 0.3 0.3
H -2.6 -0.9 1.2
H -2.4 0.9 1.4
H 0.0 0.3 -2.2
H 2.3 -0.5 -2.1
H 3.8 0.0 -0.2
H 2.3 0.7 0.8

Changing bonds at start, saddle and product (Å; atoms numbered as listed): C3-C8 1.58, 2.17, 3.13


CC(=C=N)/C(C)=C\CO → C/C(C=N)=C(C)/C=C/O ([1,5] hydrogen shift)

Reactant (Å):
C -2.1 -0.8 -0.6
C -0.6 -0.7 -0.5
C 0.2 -1.2 -1.4
N 0.9 -1.6 -2.3
C -0.0 -0.0 0.7
C -0.7 -0.4 2.0
C 1.0 0.8 0.7
C 1.8 1.2 -0.6
O 2.2 2.6 -0.4
H -2.6 0.2 -0.6
H -2.4 -1.3 -1.6
H -2.5 -1.4 0.2
H 1.2 -2.6 -2.2
H -1.7 -0.0 2.0
H -0.2 0.1 2.8
H -0.7 -1.4 2.2
H 1.4 1.1 1.6
H 2.7 0.7 -0.7
H 1.2 1.1 -1.5
H 1.4 3.1 -0.3

Transition state (Å), 118 kJ/mol above it:
C -1.8 -1.3 -0.6
C -0.5 -0.6 -0.4
C 0.3 -0.5 -1.6
N 0.7 -1.0 -2.7
C -0.1 0.0 0.8
C -1.0 -0.1 2.0
C 1.0 0.8 0.8
C 1.9 1.0 -0.3
O 2.6 2.1 -0.5
H -2.6 -0.6 -0.4
H -1.9 -1.7 -1.5
H -1.9 -2.1 0.2
H 0.6 -2.0 -2.7
H -2.0 0.3 1.7
H -0.6 0.6 2.8
H -1.0 -1.1 2.3
H 1.2 1.6 1.6
H 2.6 0.1 -0.6
H 1.0 0.7 -1.3
H 2.0 2.9 -0.2

Product (Å), at -46 kJ/mol:
C -1.6 -1.5 -0.6
C -0.6 -0.4 -0.6
C 0.2 -0.2 -1.8
N 0.2 -0.9 -2.9
C -0.2 0.3 0.5
C -1.0 0.1 1.8
C 0.9 1.1 0.7
C 2.2 0.8 0.2
O 3.3 1.6 0.4
H -2.5 -1.1 -0.1
H -2.0 -1.6 -1.6
H -1.3 -2.4 -0.2
H -0.3 -1.8 -2.7
H -2.1 -0.2 1.7
H -1.0 1.0 2.4
H -0.6 -0.7 2.5
H 0.8 2.0 1.3
H 2.4 -0.1 -0.3
H 0.7 0.8 -1.9
H 3.0 2.4 0.8

Changing bonds at start, saddle and product (Å; atoms numbered as listed): C8-H19 1.09, 1.34, 2.58; C3-H19 2.49, 1.37, 1.09